Calculated reactions, lowest barriers found (electronic energies, gas phase; relative to separate molecules; products apart, ions in contact; machine-learned potential, ±0.03 eV)

C=[N+](C)[O-].COCC(C)Br
  C=[N+](C)OC(C)COC.[Br-]   ΔE = 0.30 eV; barrier 1.26 eV  (substitution at carbon)
  COCC(C)(Br)CN(C)O   ΔE = -0.86 eV; barrier 2.01 eV  (addition)
  C=N[O-].CC(Br)C[O+](C)C   ΔE = 2.26 eV; barrier 2.91 eV  (substitution at carbon)

---

C=[N+](C)[O-].CC(Br)C(F)F
  CN(O)CC(C)(Br)C(F)F   ΔE = -0.88 eV; barrier 1.74 eV  (addition)
  CC(Br)C(F)(F)CN(C)O   ΔE = -0.95 eV; barrier 1.95 eV  (addition)
  CC(ON(C)CBr)C(F)F   ΔE = -0.71 eV; barrier 2.11 eV
  C[C@@H](Br)[C@H](F)ON(C)CF   ΔE = -0.81 eV; barrier 2.91 eV
  C[C@@H](Br)[C@@H](F)ON(C)CF   ΔE = -0.67 eV; barrier 3.08 eV

---

C=[N+](C)[O-].CCBr
  CC(Br)CN(C)O   ΔE = -0.96 eV; barrier 1.91 eV  (addition)
  CN(O)CCCBr   ΔE = -0.87 eV; barrier 1.97 eV  (addition)
  CCON(C)CBr   ΔE = -0.67 eV; barrier 1.99 eV
  C=C.CN(O)CBr   ΔE = 0.20 eV; barrier 2.27 eV